Computed reactions, easiest found (electronic energies, gas phase; products apart; closed-shell steps only)

N#CC(F)N1CC1

| product | reaction energy (kJ/mol) | barrier (kJ/mol) |
|---|---|---|
| N#C/C=N/CCF | -61 ± 2 | 267 ± 2 |
| N#CN1CCC1F | -42 ± 2 | 406 ± 9 |
| N=C1[C@@H](F)N2C[C@@H]12 | +68 ± 2 | 430 ± 2 |

ClC1=C=CN2CC2S1

| product | reaction energy (kJ/mol) | barrier (kJ/mol) |
|---|---|---|
| C#CC(=S)Cl.C1=NC1 | +115 ± 2 | 162 ± 2 |
| C#C[C@@H](Cl)S[C@@H]1C=N1 | +43 ± 2 | 204 ± 3 |

C=CC(S)NC

| product | reaction energy (kJ/mol) | barrier (kJ/mol) |
|---|---|---|
| C=CC([S-])[NH2+]C | +72 ± 2 | 118 ± 2 |
| C=C/C=N/C.S | +40 ± 2 | 148 ± 2 |
| CN[C@@H]1S[C@H]1C | -41 ± 2 | 225 ± 2 |

C=C1CC(C)(F)N1C

| product | reaction energy (kJ/mol) | barrier (kJ/mol) |
|---|---|---|
| C=C1CC(=C)N1C.F | +79 ± 2 | 178 ± 2 |
| C=C(F)CC(=C)NC | +8 ± 2 | 314 ± 2 |